Calculated relative energies of isomers, kcal/mol (gas phase, no zero-point energy; best shapes found; ±0.6 kcal/mol)

isomer,energy
C[C@@H](O)[C@H]1C=POCC1,0.0
CC(O)C1=CPOCC1,4.1
C=C/C(=C\PO)C(C)O,16.4
CC(O)/C(=C/P)CC=O,24.1

---

isomer,energy
Cc1nc(=O)ccn1[SiH3],0.0
C=C1N=C(O)C=CN1[SiH3],12.8
CC1=NC(O)=C=CN1[SiH3],44.1
C#C/C(O)=N\C(C)=N\[SiH3],53.7
CC1=[N+]([SiH3])C=C=C([O-])N1,55.8
C=C1NC(O)=C=CN1[SiH3],60.2

---

isomer,energy
CC1=C(O)[C@@H](P)O[C@@H](C)CC1,0.0
C/C(CCC(C)O)=C(\O)C=P,1.7
C[C@@H]1O[C@H](P)[C@@H](O)[C@@]2(C)C[C@@H]12,5.4
C/C=C/C/C(C)=C(/O)C(O)P,10.0
CC(=C=O)CCC(C)OCP,13.6
C=COC(P)/C(O)=C(/C)CC,18.0

---

isomer,energy
C[C@@H](F)[C@H]1[Si@@H](C)OC[C@]1(C)Br,0.0
C[Si@H]1OC[C@@H](F)[C@@H]1C(C)(C)Br,0.3
C[Si@@H]1C[C@H](F)COC[C@]1(C)Br,31.6
C[SiH2][C@@H]1[C@H](F)COC[C@]1(C)Br,40.2
C=C(F)[C@@H]([SiH2]C)[C@@](C)(Br)CO,48.2

---

isomer,energy
CC1([SiH3])NCCS1,0.0
C/C([SiH3])=N/CCS,13.7
C/C([SiH3])=N\CCS,14.4
C=CSC(C)(N)[SiH3],15.1
C=C([SiH3])NCCS,16.4
C=NC(C)([SiH3])SC,16.6
CC(=[SiH2])NCCS,31.6

---

isomer,energy
CO[C@H](SC=O)[C@H](Cl)Br,0.0
CO[C@@H]1S[C@@H](O)[C@@]1(Cl)Br,6.1
CO[C@H](S)[C@](Cl)(Br)C=O,7.1
CO[C@@H](Br)[C@@]1(Cl)S[C@H]1O,8.2